[1,5] hydrogen shift, calculated (electronic energies, gas phase; closed-shell steps only)

(barrier, reaction energy; eV)
- CC1=C(C#N)N=CC1C → CC1=C(C)C(C#N)=NC1: 1.12 ± 0.03, -0.12 ± 0.03
- COC1[SiH2]CNCC1=C=O → COC1[SiH2]C=[NH+]C/C1=C\[O-]: 2.70 ± 0.03, +1.20 ± 0.03
- NC1=C=CN=C1 → Nc1c#c[nH]c1: 3.01 ± 0.09, +1.06 ± 0.09
- C/N=C(\OC)C(=O)CO → C=N/C(OC)=C(/O)CO: 3.58 ± 0.03, +0.55 ± 0.03
- O=C(Nc1cccs1)NC1CO1 → O=C(/N=C1\C=CCS1)NC1CO1: 4.51 ± 0.04, +0.33 ± 0.04
- BN1C=C(F)C=C(S)C1 → BN1C=C(S)C=C(F)C1: 2.17 ± 0.03, -0.04 ± 0.03
- C=C(C)NC(=O)NC → C/N=C(\[O-])[NH+]=C(C)C: 1.67 ± 0.02, +1.04 ± 0.02
- C=C1CC(=S)OC1(C)C=N → C=C1C=C([S-])OC1(C)C=[NH2+]: 1.62 ± 0.04, +1.18 ± 0.03
- C=C1C=CC(=S)/C1=C(\C)F → C=C(F)C1=C(S)C=CC1=C: 1.18 ± 0.03, +0.40 ± 0.03
- NC1=C=CN=C1 → NC1=CN=C=C1: 2.41 ± 0.09, -0.16 ± 0.09
- Cc1ccc(NC(=O)NCl)cc1 → CC1=CC/C(=[NH+]/C([O-])=N/Cl)C=C1: 2.79 ± 0.04, +1.89 ± 0.04
- C=NC1(Cl)CCC(O)=CC1=O → C=NC1(Cl)CCC(=O)C=C1O: 3.28 ± 0.03, +0.06 ± 0.03
- CC1OCCC(C=N)=C1F → CC1=C(F)/C(=C\N)CCO1: 2.95 ± 0.03, -0.05 ± 0.03
- CC1=C2CN(C=N2)C1 → CC1=CN2CN=C1C2: 2.20 ± 0.02, +0.14 ± 0.02
- NC(=O)Nc1ccc(Cl)cc1 → N=C([O-])/[NH+]=C1/C=CC(Cl)=CC1: 2.53 ± 0.03, +2.35 ± 0.03
- S=C1OCC2=C1NC2 → SC1=C2NCC2=CO1: 2.99 ± 0.03, +0.17 ± 0.02
- C/N=C1\C(=O)C2(C)CN12 → C=NC1=C(O)C2(C)CN12: 2.25 ± 0.03, +0.88 ± 0.03
- Cc1ccc(NC(=O)NCl)cc1 → CC1=CC/C(=[NH+]\C([O-])=N\Cl)C=C1: 2.03 ± 0.04, +1.73 ± 0.04
- ClCC1=CCCN=C1Cl → ClCC1=C(Cl)N=CCC1: 2.04 ± 0.03, +0.08 ± 0.03
- C=N/C(=C\CC)C1CC1 → C/C=C/C(=N\C)C1CC1: 1.53 ± 0.03, -0.15 ± 0.03
- CC1=C(N=N)NS[SiH2]C1 → C=C1C[SiH2]SN/C1=N/N: 1.93 ± 0.03, -0.17 ± 0.03
- CC1CC(=O)/C1=C\N → CC1CC(O)=C1C=N: 0.68 ± 0.02, +0.44 ± 0.02